Computed reactions and their energies (gas phase, no zero-point energy; products apart; machine-learned potential)

CCCC1=C2C(=S)N[N:2]2[NH:1]1 → CCCC(C1=[N:2]NC1=S)=[NH:1] (ring opening): broken N1-N2; ΔE = -188 ± 3 kJ/mol

CCCC1=C2C(=S)[NH:2][N:1]2N1 → CCCC1=[NH+][N:1]=C1C([S-])=[NH:2] (ring opening): broken N1-N2; ΔE = 11 ± 9 kJ/mol

CCCC1=C2C(=S)[NH:2]N2[NH:1]1 → CCCC1=[N:1]N2C1=C([S-])[NH2+:2]2 (hydrogen shift): broken N1-H3; formed N2-H3; ΔE = 89 ± 3 kJ/mol

CCCC1=C2C(=[S:1])[NH:2]N2N1 → CCCC1=C2C([SH:1])=[N:2]N2N1 ([1,3] hydrogen shift): broken N2-H3; formed S1-H3; ΔE = 41 ± 3 kJ/mol

CCCC1=[C:2]2[N:1](N1)[NH:4][C:3]2=S → CCCC1=[C:2]=[N:1]N1.S=[C:3]=[NH:4] (retro-[2+2] cycloaddition): broken N1-N4, C2-C3; ΔE = 169 ± 3 kJ/mol